Calculated start, saddle point and product (gas phase, no zero-point energy; from a machine-learned potential, ±3 kJ/mol)

O=CCc1ccc(Cl)cc1.[F-] → F.[O-]/C=C/c1ccc(Cl)cc1 (hydrogen transfer between molecules)

Start (Å)
C -2.21 0.27 1.25
C -1.08 -0.71 1.26
O -2.66 0.82 2.24
C 0.02 -0.24 0.36
C 0.01 -0.61 -0.99
C 1.01 -0.16 -1.85
C 2.02 0.65 -1.35
Cl 3.28 1.22 -2.42
C 2.05 1.04 -0.02
C 1.04 0.59 0.83
H -2.63 0.47 0.25
H -0.74 -0.85 2.29
H -1.52 -1.62 0.79
H -0.82 -1.26 -1.30
H 1.02 -0.45 -2.89
H 2.84 1.68 0.34
H 1.05 0.89 1.87
F -2.32 -2.15 -0.77

Saddle point (Å), 7 kJ/mol above the start
C -2.28 0.28 1.20
C -1.10 -0.57 1.27
O -3.02 0.57 2.13
C -0.00 -0.15 0.34
C -0.05 -0.50 -1.01
C 0.94 -0.09 -1.90
C 2.01 0.66 -1.42
Cl 3.27 1.17 -2.52
C 2.10 1.01 -0.08
C 1.09 0.61 0.79
H -2.53 0.64 0.18
H -0.77 -0.70 2.29
H -1.53 -1.65 0.76
H -0.86 -1.14 -1.34
H 0.91 -0.37 -2.94
H 2.94 1.59 0.27
H 1.15 0.89 1.83
F -1.90 -2.66 0.03

Product (Å), -32 kJ/mol from the start
C -2.53 -0.20 0.95
C -1.15 -0.16 1.25
O -3.47 -0.29 1.75
C -0.12 0.14 0.30
C -0.26 0.01 -1.10
C 0.77 0.32 -1.98
C 2.00 0.74 -1.49
Cl 3.30 1.11 -2.60
C 2.19 0.86 -0.12
C 1.15 0.57 0.74
H -2.77 -0.15 -0.13
H -0.89 -0.06 2.30
H -0.98 -2.04 1.25
H -1.19 -0.35 -1.51
H 0.63 0.21 -3.05
H 3.15 1.19 0.26
H 1.32 0.67 1.81
F -0.81 -2.98 1.26

Changing bonds at start, saddle and product (Å; atoms numbered as listed): C2–H13 1.11, 1.27, 1.88; H13–F18 1.84, 1.30, 0.95